[R]C(C)Br with cyanomethanide (loss of bromide): calculated barriers against R (gas phase, electronic energies; relative to the pair in contact; lowest routes found; machine-learned potential, ±3 kJ/mol)

R = fluoromethyl: CC(Br)CF.[CH2-]C#N → C=CCF.CC#N.[Br-]

barrier, kJ/mol
CC(=O)C(C)Br.[CH2-]C#N → C=CC(C)=O.CC#N.[Br-]: 56
COC(=O)C(C)Br.[CH2-]C#N → C=CC(=O)OC.CC#N.[Br-]: 88
CCBr.[CH2-]C#N → C=C.CC#N.[Br-]: 61
C=CCC(C)Br.[CH2-]C#N → C=CCC=C.CC#N.[Br-]: 63
CC(Br)CF.[CH2-]C#N → C=CCF.CC#N.[Br-]: 62
CC(Br)CCl.[CH2-]C#N → C=CCCl.CC#N.[Br-]: 69